Calculated barriers (gas phase, electronic energies; relative to separate molecules; ±0.9 kcal/mol)

C1=NSCC1.Cc1cc(=S)n(Br)s1

| product | barrier (kcal/mol) |
|---|---|
| C=C1SN(Br)C(=S)[C@H]1[C@@H]1CCSN1 | 30.4 |
| CC1=C=C(SC2CCSN2)N(Br)S1 | 35.9 |
| CC1(N2C=CCS2)CC(=S)N(Br)S1 | 43.2 |